Loss of acetic acid: 7 computed examples (gas phase, no zero-point energy; products apart; closed-shell steps only; from a machine-learned potential)

(barrier, reaction energy; kcal/mol)
C/C(N)=C\C(C)(O)O → C=C(C)N.CC(=O)O: 56.5 ± 0.6, -3.0 ± 0.6
CC(=O)OC(O)CC=O → CC(=O)O.O=CCC=O: 21.7 ± 0.4, 15.5 ± 0.4
C=C(O)OC(C)C(=N)C=O → C=CC(=N)C=O.CC(=O)O: 36.8 ± 0.7, -9.3 ± 0.7
CC(=O)OC(O)[SiH3] → CC(=O)O.O=C[SiH3]: 21.6 ± 0.5, 15.1 ± 0.5
O=CCC(O)CC(=O)O → CC(=O)O.O=CCC=O: 94.2 ± 0.4, 18.7 ± 0.4
CC(=O)OC(O)[SiH3] → CC(=O)O.OC=[SiH2]: 54.6 ± 0.5, 37.9 ± 0.5
CCC#CC(C)(O)O → C#CCC.CC(=O)O: 62.9 ± 0.3, -3.2 ± 0.3